Calculated reactions, lowest barriers found (gas phase, electronic energies; products apart; closed-shell steps only; machine-learned potential)

reactant: O=CCC(Cc1ccc(Cl)cc1)C(=O)O
product: O=C1O[C@@H](O)C[C@@H]1Cc1ccc(Cl)cc1
barrier: 46.2 ± 1.1 kcal/mol
reaction energy: -4.7 ± 1.1 kcal/mol

* * *

reactant: O=CCCC[SiH3]
product: C1CC[SiH2]OC1
barrier: 38.8 ± 0.4 kcal/mol
reaction energy: -38.4 ± 0.4 kcal/mol

reactant: O=CCCC[SiH3]
product: C=C.C=CO[SiH3]
barrier: 52.1 ± 0.4 kcal/mol
reaction energy: 12.6 ± 0.4 kcal/mol

reactant: O=CCCC[SiH3]
product: C=CO.C=C[SiH3]
barrier: 56.8 ± 0.4 kcal/mol
reaction energy: 32.7 ± 0.4 kcal/mol

reactant: O=CCCC[SiH3]
product: O/C=C/CC[SiH3]
barrier: 70.6 ± 0.4 kcal/mol
reaction energy: 8.4 ± 0.4 kcal/mol

reactant: O=CCCC[SiH3]
product: OC1CCC[SiH2]1
barrier: 72.5 ± 0.5 kcal/mol
reaction energy: -7.5 ± 0.4 kcal/mol

* * *

reactant: CC(=O)CCC(CC=O)OC(C)=O
product: CC(=O)CC[C@@H]1C=CO[C@@](C)(O)O1
barrier: 45.1 ± 0.5 kcal/mol
reaction energy: 14.1 ± 0.5 kcal/mol

reactant: CC(=O)CCC(CC=O)OC(C)=O
product: CC(=O)C/C=C\CC=O.CC(=O)O
barrier: 56.4 ± 0.6 kcal/mol
reaction energy: 19.2 ± 0.5 kcal/mol

reactant: CC(=O)CCC(CC=O)OC(C)=O
product: CC(=O)CC/C=C/C=O.CC(=O)O
barrier: 64.2 ± 0.5 kcal/mol
reaction energy: 14.8 ± 0.5 kcal/mol

reactant: CC(=O)CCC(CC=O)OC(C)=O
product: CC(=O)CCC(/C=C/O)OC(C)=O
barrier: 71.9 ± 0.5 kcal/mol
reaction energy: 9.9 ± 0.5 kcal/mol

reactant: CC(=O)CCC(CC=O)OC(C)=O
product: C=C(O)CCC(CC=O)OC(C)=O
barrier: 72.0 ± 0.6 kcal/mol
reaction energy: 14.1 ± 0.5 kcal/mol

reactant: CC(=O)CCC(CC=O)OC(C)=O
product: C=C(CCC(C)=O)OC(C)=O.C=O
barrier: 77.7 ± 0.5 kcal/mol
reaction energy: 34.5 ± 0.5 kcal/mol

reactant: CC(=O)CCC(CC=O)OC(C)=O
product: C=C=O.CCC(CC=O)OC(C)=O
barrier: 94.9 ± 0.5 kcal/mol
reaction energy: 30.6 ± 0.5 kcal/mol

* * *

reactant: O=CCC(F)Cc1ccco1
product: O[C@@H]1C[C@H](F)C=C2OC=C[C@@H]21
barrier: 52.0 ± 0.8 kcal/mol
reaction energy: 5.3 ± 0.8 kcal/mol

reactant: O=CCC(F)Cc1ccco1
product: F.O=C/C=C\Cc1ccco1
barrier: 58.5 ± 0.8 kcal/mol
reaction energy: 13.5 ± 0.8 kcal/mol

reactant: O=CCC(F)Cc1ccco1
product: F.O=CC/C=C/c1ccco1
barrier: 62.9 ± 0.8 kcal/mol
reaction energy: 10.9 ± 0.8 kcal/mol

reactant: O=CCC(F)Cc1ccco1
product: O=C[C@@H]1[C@H](F)C[C@]12C=CCO2
barrier: 71.5 ± 0.8 kcal/mol
reaction energy: 24.2 ± 0.8 kcal/mol

reactant: O=CCC(F)Cc1ccco1
product: O=C1C[C@@H](F)C[C@H]2C=C[C@H]1O2
barrier: 72.3 ± 0.8 kcal/mol
reaction energy: 50.9 ± 0.8 kcal/mol

reactant: O=CCC(F)Cc1ccco1
product: C=C(F)Cc1ccco1.C=O
barrier: 75.0 ± 0.8 kcal/mol
reaction energy: 30.7 ± 0.8 kcal/mol

reactant: O=CCC(F)Cc1ccco1
product: O=CCC(F)C=C=C/C=C\O
barrier: 86.2 ± 0.8 kcal/mol
reaction energy: 37.6 ± 0.8 kcal/mol

reactant: O=CCC(F)Cc1ccco1
product: O=CCC(F)/C=C1/C=CCO1
barrier: 90.9 ± 0.8 kcal/mol
reaction energy: 14.2 ± 0.8 kcal/mol

* * *

reactant: CC(=O)CC(CC=O)CCO
product: C[C@@]1(O)C[C@@H](CCO)C=CO1
barrier: 39.4 ± 0.5 kcal/mol
reaction energy: 2.3 ± 0.5 kcal/mol

reactant: CC(=O)CC(CC=O)CCO
product: CC(=O)CC(/C=C/O)CCO
barrier: 72.6 ± 0.5 kcal/mol
reaction energy: 10.9 ± 0.4 kcal/mol

reactant: CC(=O)CC(CC=O)CCO
product: C/C(O)=C\C(CC=O)CCO
barrier: 73.1 ± 0.5 kcal/mol
reaction energy: 15.0 ± 0.4 kcal/mol

reactant: CC(=O)CC(CC=O)CCO
product: C=CC(CC=O)CC(C)=O.O
barrier: 75.6 ± 0.4 kcal/mol
reaction energy: 15.2 ± 0.4 kcal/mol

reactant: CC(=O)CC(CC=O)CCO
product: CC(=O)CC(C)CCOC=O
barrier: 78.1 ± 0.5 kcal/mol
reaction energy: -11.2 ± 0.4 kcal/mol

reactant: CC(=O)CC(CC=O)CCO
product: C=C(CC=O)CCO.C[C]O
barrier: 90.6 ± 0.5 kcal/mol
reaction energy: 81.7 ± 0.4 kcal/mol

reactant: CC(=O)CC(CC=O)CCO
product: C=O.CC(=O)CC(C)CC=O
barrier: 93.8 ± 0.5 kcal/mol
reaction energy: 20.3 ± 0.4 kcal/mol

reactant: CC(=O)CC(CC=O)CCO
product: C=C=O.CC(CC=O)CCO
barrier: 97.9 ± 0.4 kcal/mol
reaction energy: 30.9 ± 0.4 kcal/mol

* * *

reactant: O=CCC(CCO)COc1ccccc1
product: C=C(CC=O)COc1ccccc1.CO
barrier: 90.8 ± 0.6 kcal/mol
reaction energy: 27.7 ± 0.6 kcal/mol